Calculated reactions, lowest barriers found (electronic energies, gas phase; products apart; ±0.7 kcal/mol)

reaction, barrier, reaction energy (kcal/mol)
C=C=C(C#CC)OC(C)N -> C=CC(=O)C#CC.CC=N | 33 | -8
C=C=C(C#CC)OC(C)N -> C=CC(=O)C#CC.C=CN | 40 | -5
C=C=C(C#CC)OC(C)N -> C=C=C(O)C#CC.CC=N | 47 | +18
C=C=C(C#CC)OC(C)N -> CC#CC#CC.CC(N)=O | 48 | -18
C=C=C(C#CC)OC(C)N -> C=C=C1C(C)=C1OC(C)N | 54 | +20
C=C=C(C#CC)OC(C)N -> C=C1NC(C)OC1=C=CC | 59 | -26